Lowest calculated barriers found (electronic energies, gas phase; relative to separate molecules; products apart, ions in contact; from a machine-learned potential, ±3 kJ/mol)

{
  "reactant": "CCC(S)CO.O=C(Cl)C1=NS1",
  "reactions_kj_mol": [
    {
      "product": "CCC(S)CO/C(=N/S)C(=O)Cl",
      "barrier": 143,
      "reaction_energy": -172
    }
  ]
}

* * *

{
  "reactant": "CO[C@](O)(C#N)CN[Si@@H](C)N",
  "reactions_kj_mol": [
    {
      "product": "C.CO[C@]1(C#N)CN[Si@H](N)O1",
      "barrier": 200,
      "reaction_energy": -65,
      "type": "loss of methane"
    },
    {
      "product": "CO.C[SiH](N)NCC(=O)C#N",
      "barrier": 202,
      "reaction_energy": 77,
      "type": "loss of methanol"
    },
    {
      "product": "C=O.C[SiH](N)NCC(O)=C=N",
      "barrier": 276,
      "reaction_energy": 205,
      "type": "loss of formaldehyde"
    },
    {
      "product": "C=N[SiH](C)N.COC(O)=C=N",
      "barrier": 309,
      "reaction_energy": 287
    },
    {
      "product": "C.C[Si@@]1(N)NC[C@@](O)(C#N)O1",
      "barrier": 312,
      "reaction_energy": -160,
      "type": "loss of methane"
    },
    {
      "product": "CN[SiH](C)N.COC(=O)C#N",
      "barrier": 371,
      "reaction_energy": 46
    },
    {
      "product": "CO[C@@]1(O)CN([Si@@H](C)N)C1=N",
      "barrier": 390,
      "reaction_energy": 53
    }
  ]
}

* * *

{
  "reactant": "CC(N)(Br)SC(N)N",
  "reactions_kj_mol": [
    {
      "product": "CC(N)=S.NC=[NH2+].[Br-]",
      "barrier": 40,
      "reaction_energy": -76
    },
    {
      "product": "Br.CC(N)=S.N=CN",
      "barrier": 235,
      "reaction_energy": 58
    },
    {
      "product": "CC(N)(S)Br.N=CN",
      "barrier": 246,
      "reaction_energy": 46
    }
  ]
}